Calculated relative energies of isomers, kcal/mol (electronic energies, gas phase; best shapes found; from a machine-learned potential, ±0.6 kcal/mol)

C/C=C1\OCC(=O)C(C)S1  0.0
CC#CSC(C)C(=O)CO  23.6
C=C(C)[C]SC(C)C(=O)O  32.2
CC#CS/C(C)=C(/O)CO  32.4
CC#CS[C@@H](C)[C@@]1(O)CO1  42.1
CC=C=[S+]C(C)C(=O)C[O-]  87.4

CC#CC(=N)CCC#N  0.0
C=C=CC(=N)CCC#N  0.9
C=C=C1C(=N)CCC1=N  1.1
CC#C/C(N)=C/CC#N  3.1
C=C=C=C1CCC(=N)N1  6.7
C=C=C=C(N)CCC#N  12.9
C=C=NC(=C=C)C(=C)N  36.5